Calculated relative energies of isomers, kcal/mol (electronic energies, gas phase; best shapes found; ±0.6 kcal/mol)

CC#CC1=CC(N)C(C)=N1 < C=C=C=C1CC(N)C(C)=N1 < C=C=CC(=C)/N=C(/C)C=N < C=C=C=C1C[C@@H]2N[C@]2(C)N1 < C=C=C=C=N/C(C)=C(\C)N < C[C@@]12CC#CC(=N1)C[C@H]2N
0, 9, 16, 24, 27, 84

CN=C=C(C)[SiH3] < CC#CN(C)[SiH3] < C/C=[C-]/[N+](C)=[SiH2]
0, 5, 32

CC1=CC(CN)C(F)=C1 < C=C(F)C1C=C(C)NC1 < CC#C[C@@H]1CN[C@@]1(C)F < C=C(F)C(C#CC)CN
0, 1, 26, 28

FC1=C=CN[C@@H]2SCNC[C@@H]12 < FC1=C/CNCS\C=N/C=C/1 < C=NC[C@H]1C(F)=C=CN[C@@H]1S
0, 15, 16

OC1(Br)C=CCCC1 < OC1C=C(Br)CCC1 < CCC/C(Br)=C\C=O ≈ Br[C@@H]1CCC[C@H]2O[C@@H]12 < C=C(Br)CCCC=O
0, 4, 14, 14, 16

CN/C=C(/S)Cl < CNCC(=S)Cl < CN1CC1(S)Cl
0, 1, 18